Easiest reactions found, calculated (gas phase, electronic energies; reactants and products apart; closed-shell steps only; machine-learned potential)

**C[C@@]12CC[C@@](O)(C(=O)C1)[C@@H]2Cl**
- C[C@]1(CC=O)CC=C(O)[C@@H]1Cl: ΔE 20.3 ± 0.8 kcal/mol; barrier 70.5 ± 0.8 kcal/mol
- CC(=O)[C@]1(O)CC=C(C)[C@H]1Cl: ΔE 11.7 ± 0.8 kcal/mol; barrier 79.7 ± 2.2 kcal/mol
- C=C(O)[C@]1(O)CC=C(C)[C@H]1Cl: ΔE 23.1 ± 0.8 kcal/mol; barrier 81.3 ± 0.8 kcal/mol
- CC1(CCl)CCC(=O)C(=O)C1: ΔE 8.5 ± 0.8 kcal/mol; barrier 88.1 ± 0.8 kcal/mol
- CC[C@]1(C)CC(=O)C(=O)[C@@H]1Cl: ΔE 13.4 ± 0.8 kcal/mol; barrier 90.0 ± 0.8 kcal/mol
- CC1(CCl)CC=C(O)C(=O)C1: ΔE 3.5 ± 0.8 kcal/mol; barrier 104.3 ± 0.8 kcal/mol
**C[C@@H](CON)[C@](C)(S)C=O**
- C[C@@H](CON)[C@]1(C)S[C@H]1O: ΔE 5.6 ± 0.7 kcal/mol; barrier 37.6 ± 0.7 kcal/mol
- C[C@H]1COS[C@]1(C)C=O.N: ΔE -23.0 ± 0.7 kcal/mol; barrier 56.3 ± 2.1 kcal/mol
- C[C@@H](C=O)[C@](C)(S)C=O.N: ΔE -31.3 ± 0.7 kcal/mol; barrier 60.4 ± 2.1 kcal/mol
- CC(=S)C(C)CON.[C-]#[O+].[H][H]: ΔE 31.8 ± 0.7 kcal/mol; barrier 65.9 ± 0.7 kcal/mol
- C=O.CC(=S)C(C)CON: ΔE 26.6 ± 0.7 kcal/mol; barrier 74.4 ± 2.1 kcal/mol
**C=C=C/C=C\C(O)NO**
- C=C=C/C=C\C=N/O.O: ΔE -0.5 ± 0.6 kcal/mol; barrier 52.4 ± 0.6 kcal/mol
**O=C1NCCCN1**
- OC1=NCCCN1: ΔE 13.8 ± 0.5 kcal/mol; barrier 45.4 ± 0.5 kcal/mol
- C=CCNC(N)=O: ΔE 14.1 ± 0.5 kcal/mol; barrier 81.2 ± 0.5 kcal/mol
- NCCCN=C=O: ΔE 20.6 ± 0.5 kcal/mol; barrier 82.3 ± 0.5 kcal/mol
- C=CCNC(=N)O: ΔE 30.0 ± 0.5 kcal/mol; barrier 96.8 ± 0.5 kcal/mol
- N=CCCNC=O: ΔE 23.5 ± 0.5 kcal/mol; barrier 100.4 ± 0.5 kcal/mol
- O=C1N=CCCN1.[H][H]: ΔE 41.0 ± 0.5 kcal/mol; barrier 110.5 ± 0.5 kcal/mol
- C=NC(=O)NCC: ΔE 19.9 ± 0.5 kcal/mol; barrier 115.9 ± 0.5 kcal/mol
**CC[C@@]1(Br)O[C@@H]1ON**
- CCC(=O)C(Br)ON: ΔE -21.2 ± 0.6 kcal/mol; barrier 30.5 ± 0.6 kcal/mol
- CCC(Br)C(=O)ON: ΔE -36.8 ± 0.6 kcal/mol; barrier 58.7 ± 2.1 kcal/mol
- C/C=C(\Br)C(O)ON: ΔE -12.7 ± 0.6 kcal/mol; barrier 62.2 ± 0.6 kcal/mol
- CCC1(Br)OC1=O.N: ΔE -34.2 ± 0.6 kcal/mol; barrier 74.2 ± 0.6 kcal/mol
**C/C(O)=C/CN.NC=C=C=O**
- CC(=O)[C@@H](CN)[C@H](N)C=C=O: ΔE -27.6 ± 0.8 kcal/mol; barrier 27.6 ± 0.8 kcal/mol